Partners for CC(=O)CC#N: lowest calculated barriers found (gas phase, electronic energies; reactants and products apart; closed-shell steps only; ±3 kJ/mol)

| partner | products | barrier (kJ/mol) | reaction energy (kJ/mol) |
|---|---|---|---|
| trimethylamine | CCC(=O)CC#N.CNC | 329 | -17 |
| isoprene | C=CC(=C)CC(C)(O)CC#N | 127 | -56 |
| nitrone | CC(=O)CC1=NCN(C)O1 | 56 | -102 |
| vinyl alcohol | CC(O)(CC#N)CC=O | 61 | -102 |
| furan | CC(=O)C=C=NC1C=COC1 | 177 | 70 |